Isomers, calculated energies in kcal/mol (electronic energies, gas phase; best shapes found; from a machine-learned potential, ±0.5 kcal/mol)

C#C/C=C\C(=O)[SiH2]F < F[SiH2]C1=CC=C=CO1 < F[SiH2]C1C=CC#CO1 < F[SiH2][C@@]12OC=C3[C@@H]1[C@H]32
0, 15, 56, 67

COC(O)/C(C)=N/N < CO/C(O)=C(\C)NN < CO[C@@H]1O[C@]1(C)NN
0, 12, 22

S=CCC(Cl)CCl < S[C@@H]1C[C@H](Cl)[C@H]1Cl < SCC/C(Cl)=C/Cl < ClC1C[CH-][SH+]C1Cl
0, 1, 2, 44

C=CC(=S)C=N < [S-]C1=CC[NH+]=C1 < SC1=CCN[C]1
0, 4, 18

c1ccc(C[C+]2CCCC2)cc1 < CCCC1=CC2C=C[CH+]C=C2C1 < C1=C2C[C@@]34CCC[C@@H]3[C@@H]1C[CH+][C@@H]24
0, 14, 69

CC1=CCC(F)(Br)C1 < C=C/C(C)=C(/Br)CF < CC1=CCC1(Br)CF
0, 22, 24